Addition: 25 computed examples (electronic energies, gas phase; relative to separate molecules; closed-shell steps only; from a machine-learned potential)

(barrier, reaction energy; kJ/mol)
- C1=C2[CH-][NH+]12.C=C1CC1N=S → S=N[C@H]1C[C@@H]1C[C@]12C=[N+]1[CH-]2: 21 ± 9, -280 ± 9
- N/C(O)=C/SP.O=C=C(F)CP → NC(=O)C(SP)/C(O)=C(/F)CP: 22 ± 4, -210 ± 4
- CN1NNC1=S.O=C(F)N1OO1 → CN1NN=C1SC(O)(F)N1OO1: 50 ± 4, -6 ± 4
- FN1N2NN12.OC(F)C=S → O[C@H](F)[C@@H]([S-])[NH+]1N2N(F)N21: 65 ± 3, 58 ± 3
- CC(=O)OP.O=CC1=[PH]=C1 → CC(=O)OPC1(C=O)CP1: 89 ± 3, -221 ± 3
- O=CC#CBr.O=NC(=S)CO → O=N/C(=C\O)SC(O)C#CBr: 90 ± 9, -118 ± 9
- O=NC#CO.[SiH3]C1C=CC1 → OC#CNOC1C=C([SiH3])C1: 107 ± 3, -98 ± 3
- C=C(N)C(O)=S.N#CCC=N → N#CCC(N)CC(=N)C(O)=S: 108 ± 3, -103 ± 3
- C=C(Cl)CN.C=C=C=C(F)Cl → C=C(/C=C(/F)Cl)C/C(Cl)=C/N: 114 ± 3, -233 ± 3
- CN(C=O)CP.NC#CO → CN(CP)C(O)C(O)=C=N: 116 ± 3, -53 ± 3
- CC(N)=C=CS.CC(N)C#CO → CC(N)=C=C(O)C(C)(N)/C=C\S: 116 ± 4, -209 ± 4
- C=C(Cl)C(O)F.NOC1=C(S)C1 → C[C@](Cl)([C@@H](O)F)[C@]1(S)C=C1ON: 124 ± 4, -128 ± 4
- C=CC(=S)C#N.CC/C(Cl)=C/N → CC[C@](Cl)(C=N)[C@H](C)C(=S)C#N: 129 ± 4, -75 ± 4
- N=C1CC=NC1.O=CBr → OC(Br)NC1=CC=NC1: 133 ± 3, -60 ± 3
- C=C(N)/C=C/S.NCCOC=S → C=C(N)C(C=S)SCOCCN: 136 ± 4, -17 ± 4
- FC1C=NCC1.N#CC(N)=S → NC(=S)/C=N/[C@H]1N=CC[C@@H]1F: 145 ± 3, -65 ± 3
- CC(=O)OP.O=CC1=[PH]=C1 → C[C@](O)(OP)[C@@H]1P=C1C=O: 152 ± 3, -36 ± 3
- C/N=C/CN=O.NC1CN=CN1 → CN[C@H](CN=O)N1C=N[C@H](N)C1: 157 ± 4, -60 ± 4
- C[C@H]1C[C@@H](N)N1.N#C[C-]1[S+]2OC12F → C[C@H]1C[C@@H](N)N1C(=N)[C-]1[S+]2OC12F: 166 ± 4, -84 ± 4
- CONC(=O)Br.S=CNS → CONC(O)(Br)N(S)C=S: 181 ± 3, 19 ± 3
- C=C(C)SOS.C[C@H]1S[C@H]1O → C[C@H]1S[C@H]1OC[C@@H](C)SOS: 209 ± 3, -60 ± 3
- C=C=C(C)N=C.CNC(=N)OC → C=C(COC(=N)NC)/C(C)=N\C: 219 ± 4, -163 ± 4
- C=C/N=C/CO.N=c1ccss1 → C=C/N=C/COC1CSSC1=N: 269 ± 4, -14 ± 4
- CC(=C=N)CO.CCF → C[C@H](F)[C@@](C)([C]N)CO: 291 ± 3, 3 ± 3
- CC(O)(O)C=N.CC/C(F)=C/S → CCC(F)(CS)CC(O)(O)C=N: 398 ± 4, -94 ± 4